Addition: 25 computed examples (electronic energies, gas phase; relative to separate molecules; closed-shell steps only; from a machine-learned potential)

reaction energy, barrier in kcal/mol
- COCOCN.O=[O+][O-] → COCOC(N)OOO: -52.8 ± 0.6, 21.7 ± 2.1
- Br.COCOCC=O → COCOCC(O)Br: -12.7 ± 0.6, 23.4 ± 0.6
- C=C(N)C#CN.NC(O)(S)N=O → C=C(N)C(=C=N)N(O)C(N)(O)S: -31.7 ± 0.8, 29.7 ± 0.8
- C=CC(=C)C.COCOC[SiH3] → C/C=C(/C)C[SiH2]COCOC: -30.9 ± 0.8, 32.0 ± 0.8
- CO.COCOCC=O → COCOCC(O)OC: -12.1 ± 0.4, 32.1 ± 0.4
- C1=CCC=C1.C=CCOCOC → COCOCCCC1C=CC=C1: -22.1 ± 0.5, 35.1 ± 0.5
- C=CO.COCOCCC(=O)O → C=COC(O)(O)CCOCOC: +0.1 ± 0.5, 39.6 ± 0.5
- C=CCCOCOC.Cl → COCOCCCCCl: -20.5 ± 0.6, 40.8 ± 0.6
- COCOCS.O=CO → COCOCSC(O)O: +2.5 ± 0.6, 40.9 ± 0.7
- CC(=N)CCO.C[C@@H]1C[C@@]12NO2 → C[C@@H]1C[C@]12ON2[C@](C)(N)CCO: -16.0 ± 0.8, 41.0 ± 0.8
- C=CC(=C)C.COCOCC=O → C=CC(C)(C)O/C=C\OCOC: -2.0 ± 0.5, 42.2 ± 0.5
- COCOCCC(=O)O.CS → COCOCCC(O)(O)SC: +0.7 ± 0.8, 43.0 ± 0.8
- COCOCC(N)=O.O=CO → COCO/C=C(\N)OC(O)O: +26.9 ± 0.8, 45.9 ± 0.8
- C=CO.COCOCCC#N → COCOCC/C=N/CC=O: -5.6 ± 0.8, 46.1 ± 0.8
- C=C1OC=C1Cl.NC1(F)NP1Cl → CC1=C(Cl)[C@@H](N2P(Cl)[C@@]2(N)F)O1: -30.1 ± 0.8, 48.3 ± 0.9
- C1=CCC=C1.COCOCC(F)(F)F → CO[C@@H](OCC(F)(F)F)[C@H]1C=CCC1: -20.7 ± 1.0, 55.1 ± 2.2
- C=CC(=C)C.COCOC → C/C=C(/C)CCOCOC: -20.3 ± 0.4, 57.4 ± 2.0
- BC.COCOCc1ccc(F)cc1 → BCC1C=C(F)CC=C1COCOC: +11.4 ± 1.0, 58.4 ± 1.0
- C=P.COCOCOC → COCOC(CP)OC: -24.7 ± 0.6, 64.8 ± 0.6
- C=CC=C.COCOCO → C/C=C/COCOCOC: -10.7 ± 0.4, 73.6 ± 0.4
- COCOCS(C)(=O)=O.P → COCOC[SH](C)(=O)OP: +53.8 ± 0.8, 78.2 ± 0.8
- CNC.COCOCS(C)(=O)=O → CNCS(C)(=O)(O)COCOC: +51.7 ± 0.8, 83.4 ± 0.9
- COCOCP(C)C.O=CO → CP(C)COCOCC(O)O: +0.9 ± 0.8, 89.1 ± 0.8
- COCOCCC#N.Cl → COCOCC/C=N\Cl: +26.5 ± 0.6, 91.4 ± 0.7
- C=CO.COCOCC1CO1 → COCO[C@@H](CCO)[C@@H]1CO1: -22.6 ± 0.4, 98.8 ± 0.7